Isomers, calculated energies in kJ/mol (electronic energies, gas phase; best shapes found; from a machine-learned potential)

| isomer | energy |
|---|---|
| CC(Br)CC=[OH+] | 0 |
| CC(C)(Br)C=[OH+] | 7 ± 2 |
| BrC1CC[OH+]C1 | 9 ± 2 |
| C=C(Br)CC[OH2+] | 52 ± 2 |
| CC1(Br)CC[OH+]1 | 61 ± 2 |
| C[C+](Br)CCO | 65 ± 2 |

---

| isomer | energy |
|---|---|
| CONC1CCC=C1C | 0 |
| C=C1CCCC1NOC | 11 ± 3 |
| C=CC(NOC)C(=C)C | 84 ± 3 |
| C=C(C)[C@H]1[C@H](C)N1OC | 102 ± 3 |

---

| isomer | energy |
|---|---|
| C#Cc1ncccc1SC | 0 |
| CC=C=C1N=CC=CC1=S | 51 ± 3 |
| C=C=C1[N-]C=CC=C1[S+]=C | 187 ± 3 |
| CSC1=CC2C=C=C1N=C2 | 314 ± 3 |

---

| isomer | energy |
|---|---|
| CCC1(SC)COC(=N)C1 | 0 |
| CCC(CO)(CC#N)SC | 18 ± 3 |
| CS[C@]1(CO)CC(=N)[C@@H]1C | 91 ± 3 |
| CS[C@]1(CO)C[C]N[C@@H]1C | 171 ± 3 |
| CCC1(SC)C[C]NOC1 | 311 ± 3 |

---

| isomer | energy |
|---|---|
| FC1=CSCCC1 | 0 |
| CC1CC(F)=CS1 | 12 ± 2 |
| CC/C=C(/F)C=S | 76 ± 2 |
| C=CC/C(F)=C\S | 92 ± 2 |
| C=CCC(F)C=S | 96 ± 2 |
| C[C@H]1C[C@@]1(F)C=S | 109 ± 2 |
| C[C@H]1S[C@@H]2[C@H](F)[C@@H]21 | 131 ± 2 |

---

| isomer | energy |
|---|---|
| BC(=O)C(=O)C=N | 0 |
| Bc1o[nH+]cc1[O-] | 104 ± 2 |
| B=C1ONC=C1O | 256 ± 9 |

---

| isomer | energy |
|---|---|
| NC(=O)c1ccccn1 | 0 |
| N=C(O)c1ccccn1 | 48 ± 3 |
| O=C1NC12CC=CC=N2 | 284 ± 3 |

---

| isomer | energy |
|---|---|
| COCCC(=O)SC | 0 |
| COCCCC(O)=S | 16 ± 2 |
| COCCC(=O)CS | 30 ± 2 |
| COCCC1(O)CS1 | 56 ± 2 |
| COC/C=C(\O)CS | 64 ± 2 |
| COCC/C(O)=C\S | 70 ± 2 |
| COCCC(O)C=S | 76 ± 2 |
| COC/C=C(/O)CS | 79 ± 2 |

---

| isomer | energy |
|---|---|
| C/N=C/C1OCN=C1O | 0 |
| C=NC(O)C(=O)/C=N/C | 47 ± 3 |
| CN(C=C=O)C/N=C\O | 80 ± 3 |
| C=N[C@H]1O[C@@H](NC)C1=O | 99 ± 3 |
| C=NC(O)C(O)=C=NC | 155 ± 3 |

---

| isomer | energy |
|---|---|
| CNC1=NC(O)=CC1 | 0 |
| CNC(=N)CC=C=O | 60 ± 2 |
| CNC(=N)CC#CO | 183 ± 2 |
| CN/C(N)=C\C#CO | 204 ± 2 |